Isomers, calculated energies in kcal/mol (gas phase, no zero-point energy; best shapes found)

| isomer | energy |
|---|---|
| C=C(C)CN(C=O)CCF | 0.0 |
| CC1=CC(O)N(CCF)C1 | 8.0 ± 0.7 |
| C=C1CC(O)N(CCF)C1 | 11.5 ± 0.7 |
| C=C(C)CO/C=N/CCF | 18.1 ± 0.7 |

| isomer | energy |
|---|---|
| O=C=C/N=C/F | 0.0 |
| O=C1C=NC1F | 5.6 ± 0.4 |
| [O-]/C=C/[N+]#CF | 32.4 ± 0.4 |
| F[C@H]1O[C@]12C=N2 | 46.7 ± 0.4 |
| O[C@]12[C]N1[C@@H]2F | 63.8 ± 0.4 |
| O[C@]12[C]N1[C@H]2F | 67.4 ± 0.4 |

| isomer | energy |
|---|---|
| CCC(C=N)C[SiH3] | 0.0 |
| CC/C(=C\[SiH3])CN | 4.8 ± 0.5 |
| CC[C@H]1[C@@H](N)[C@@H]1[SiH3] | 9.8 ± 0.5 |

| isomer | energy |
|---|---|
| N#CCCN(C=O)CCl | 0.0 |
| N=C1CCN(C=O)C1Cl | 2.9 ± 0.6 |
| N=C=CCN(C=O)CCl | 26.9 ± 0.6 |
| OC1N=C=CCN1CCl | 62.4 ± 0.7 |

| isomer | energy |
|---|---|
| C=Nc1ccnnc1 | 0.0 |
| C=NC#C/C=N\N=C | 58.0 ± 0.6 |
| C=NC1=C=CN=NC1 | 63.6 ± 0.6 |

| isomer | energy |
|---|---|
| CCNC1OCCC1=N | 0.0 |
| CCNCC(=N)CC=O | 2.6 ± 0.6 |
| CCN/C=C1\CCON1 | 41.8 ± 0.6 |
| CCN[C@H]1[C@H]2CCON12 | 51.6 ± 0.7 |

| isomer | energy |
|---|---|
| CC(C)CN(C)C=O | 0.0 |
| C[C@H]1C[C@H](O)N(C)C1 | 9.1 ± 0.6 |
| C[C@H]1C[C@@H](O)N(C)C1 | 9.8 ± 0.6 |
| CO/C=N/CC(C)C | 17.6 ± 0.6 |
| CNCC(C)CC=O | 18.5 ± 0.6 |

| isomer | energy |
|---|---|
| NCN(C=O)Cc1ccncc1 | 0.0 |
| O=CN1CN[C@H]2C=NC=C[C@@H]2C1 | 19.8 ± 0.8 |
| C=C1C=CN=CC1O/C=N/CN | 48.8 ± 0.8 |

| isomer | energy |
|---|---|
| O=S(=O)(Cl)CCCl | 0.0 |
| O=[SH](=O)C(Cl)CCl | 16.0 ± 0.5 |
| O=S(O)(Cl)=CCCl | 44.3 ± 0.5 |

| isomer | energy |
|---|---|
| CC(=O)CN(C=O)Cc1cccs1 | 0.0 |
| C[C@H]1CN(C=O)C=C2SC=C[C@@H]2O1 | 22.0 ± 0.9 |
| CC1=CN(C=O)C[C@H]2SC=C[C@@H]2O1 | 22.8 ± 0.9 |
| CC(=O)CN(C=O)CC=C=CC=S | 47.7 ± 0.9 |
| C[C@]12CN(C=O)C[C@@]3(C=C[C@@H]1S3)O2 | 77.2 ± 0.9 |